Substitution at oxygen, calculated (electronic energies, gas phase; reactants and products apart; closed-shell steps only; from a machine-learned potential, ±0.7 kcal/mol)

(reaction energy; kcal/mol)
C#[N+][O-].CSC[Si](C)(C)Cl | C#N.CS(=O)C[Si](C)(C)Cl | -38.3
C[Si](C)(Cl)Cc1cccs1.O=[N+]([O-])O | C[Si](C)(Cl)CC1=CC=CS1=O.O=NO | 10.3
C=[O+][O-].CSC[Si](C)(C)Cl | C=O.CS(=O)C[Si](C)(C)Cl | -79.7
C=[N+](C)[O-].C[Si](C)(Cl)CS | C=NC.C[Si](C)(Cl)C[SH]=O | -10.3
C#[N+][O-].CN(C)C[Si](C)(C)Cl | C#N.C[N+](C)([O-])C[Si](C)(C)Cl | -8.5